Isomers, calculated energies in kJ/mol (electronic energies, gas phase; best shapes found)

CC1(CN)CCC(CS)=N1 < C=C(CN)CCC(=N)CS < C=C(CN)CNC(=C)CS
0, 87 ± 3, 117 ± 3

---

N[C@H]1OC(=O)[C@H](Cl)[C@@H]1F < N=C[C@@H](F)[C@@H](Cl)C(=O)O < O=C1ONC[C@@H](F)[C@H]1Cl < C=NOC(=O)C(Cl)CF < OC1=C(Cl)C(F)CNO1 < O[C@]12ON1C[C@@H](F)[C@H]2Cl
0, 34 ± 3, 170 ± 3, 203 ± 3, 226 ± 3, 242 ± 3

---

C=C1CCN=C1C=S < C=C1CCNC1=C=S < S=C1CC2=C1NCC2 < C=CC(=C)C(N)=C=S < CC1=C(C#[S+])[N-]CC1
0, 53 ± 2, 94 ± 2, 98 ± 2, 198 ± 9

---

C=CC1(C)C[SiH2]N1 < C/C=C(\C=N)C[SiH3] < C=C/C(C[SiH3])=N/C < C=C/C(=C/[SiH3])CN < C=N/C(=C\C)C[SiH3] < C=CC1(C[SiH3])CN1 < C=C[C-](C[SiH3])[NH+]=C
0, 60 ± 2, 77 ± 2, 82 ± 2, 88 ± 2, 138 ± 2, 184 ± 2

---

O=C=C1CCO[SiH2]1 < O=C=C([SiH3])CC=O < O=C1OCCC1=[SiH2] < O=CCC#CO[SiH3]
0, 143 ± 2, 152 ± 2, 208 ± 2

---

O=NS/C=C1\COCSC1=S < O=NSC=C=C1SCOCS1 < O=NSCOCSC#CC=S
0, 101 ± 3, 161 ± 3

---

CS(=O)C1=CCC(C)(O)C1=O < CC(=O)CCC(=C=O)S(C)=O < C=C(C)OC(=O)C(=C)S(C)=O < C=C1CCC(C=O)(S(C)=O)O1
0, 53 ± 3, 57 ± 3, 74 ± 3

---

CC/C(Br)=C(/O)O[SiH3] < O=C(O)C(Br)CC[SiH3] < OC(O)=C(Br)CC[SiH3]
0, 1 ± 2, 95 ± 2

---

CCC1CC(=O)OC1=O < C/C=C1\CC(O)OC1=O < CCC1C=C(O)OC1=O < CCC(=C=O)CC(=O)O
0, 72 ± 2, 92 ± 2, 107 ± 2

---

COC(=O)CC1=CCCC1=O < C=C(C)C(=C=O)CC(=O)OC < COC1=CC(C2CC2)C(=O)O1 < COC(=O)CC(=C=O)C1CC1 < CO/C(O)=C/C(=C=O)C1CC1
0, 104 ± 2, 143 ± 2, 153 ± 2, 255 ± 2